Calculated reactions, lowest barriers found (gas phase, electronic energies; reactants and products apart; closed-shell steps only)

{
 "reactant": "NN/C(Cl)=C1\\CCO1",
 "reactions_kj_mol": [
  {
   "product": "N.N=C(Cl)C1=CCO1",
   "barrier": 196,
   "reaction_energy": -47,
   "error": 9,
   "type": "loss of ammonia"
  },
  {
   "product": "C=C.NNC(Cl)=C=O",
   "barrier": 233,
   "reaction_energy": 65,
   "error": 2,
   "type": "retro-[2+2] cycloaddition"
  },
  {
   "product": "N/N=C(\\Cl)C1CCO1",
   "barrier": 235,
   "reaction_energy": -67,
   "error": 2,
   "type": "[1,3] hydrogen shift"
  }
 ]
}


{
 "reactant": "CC1=C(C(C)C)C(=O)CCC1",
 "reactions_kj_mol": [
  {
   "product": "CC1=C(C(C)C)C(O)=CCC1",
   "barrier": 285,
   "reaction_energy": 58,
   "error": 2,
   "type": "[1,3] hydrogen shift"
  },
  {
   "product": "C=C1CCCC(O)=C1C(C)C",
   "barrier": 403,
   "reaction_energy": 54,
   "error": 2,
   "type": "[1,5] hydrogen shift"
  },
  {
   "product": "CC1=C(C(C)C)[C@]2(O)C[C@@H]2C1",
   "barrier": 415,
   "reaction_energy": 107,
   "error": 9
  }
 ]
}


{
 "reactant": "CC(=N)CC=O.CSC=C=S",
 "reactions_kj_mol": [
  {
   "product": "CSC#CSC(C)(N)CC=O",
   "barrier": 68,
   "reaction_energy": -46,
   "error": 3,
   "type": "addition"
  },
  {
   "product": "CSC#CSC(O)CC(C)=N",
   "barrier": 111,
   "reaction_energy": -28,
   "error": 3,
   "type": "addition"
  },
  {
   "product": "CSC(C=S)C(=O)CC(C)=N",
   "barrier": 147,
   "reaction_energy": -132,
   "error": 3,
   "type": "addition"
  }
 ]
}